Computed reactant, transition state and product (gas phase, electronic energies; ±0.6 kcal/mol)

NNC/C(=C\F)N=O → NNCC1=NOC1F (ring closure (ring of 4))

14
reactant, positions in Å
N -0.202 -1.567 1.418
N 0.945 -1.210 0.654
C 0.625 -0.592 -0.627
C 0.178 0.815 -0.415
C -1.064 1.280 -0.537
F -2.081 0.479 -0.856
N 1.248 1.754 -0.162
O 0.916 2.777 0.401
H -0.985 -1.794 0.810
H -0.469 -0.764 1.970
H 1.468 -2.058 0.498
H 1.540 -0.570 -1.223
H -0.140 -1.145 -1.185
H -1.343 2.316 -0.425

14
transition state, 25.5 kcal/mol above the reactant
N -0.468 -1.628 1.166
N 0.824 -1.339 0.650
C 0.808 -0.601 -0.608
C 0.403 0.820 -0.426
C -0.867 1.374 -0.100
F -1.986 0.832 -0.540
N 1.203 1.872 -0.392
O 0.404 2.894 -0.543
H -1.156 -1.713 0.423
H -0.746 -0.868 1.770
H 1.282 -2.229 0.504
H 1.817 -0.610 -1.019
H 0.138 -1.061 -1.349
H -1.018 1.976 0.785

14
product, -7.4 kcal/mol relative to the reactant
N -0.667 -1.635 1.028
N 0.688 -1.287 0.769
C 0.897 -0.661 -0.529
C 0.494 0.765 -0.493
C -0.630 1.601 0.028
F -1.851 1.427 -0.522
N 1.141 1.798 -0.908
O 0.070 2.721 -0.522
H -1.172 -1.822 0.167
H -1.117 -0.858 1.490
H 1.220 -2.144 0.813
H 1.958 -0.700 -0.778
H 0.343 -1.175 -1.329
H -0.735 1.688 1.108

Bond lengths, start to saddle to product (Å; atoms in order): C5–O8 2.65, 2.03, 1.43


C[C@@H]1N=C=NC(=S)[C@H]1O → C[C@H]1O[C@@H]1/C(S)=N\C#N

15
reactant, positions in Å
C -0.409 1.419 -1.282
C -0.637 0.461 -0.145
N -0.853 1.304 1.161
C -0.629 0.423 1.961
N -0.272 -0.671 2.446
C 0.472 -1.287 1.413
S 1.123 -2.764 1.531
C 0.580 -0.453 0.110
O 0.754 -1.257 -1.016
H -1.278 2.057 -1.416
H -0.233 0.845 -2.189
H 0.460 2.043 -1.082
H -1.529 -0.147 -0.296
H 1.448 0.208 0.261
H 1.113 -2.100 -0.696

15
transition state, 22.0 kcal/mol above the reactant
C -0.405 1.258 -1.431
C -0.415 0.149 -0.469
N -1.179 1.572 1.497
C -0.721 0.615 2.000
N -0.237 -0.534 2.434
C 0.460 -1.158 1.489
S 0.975 -2.735 1.456
C 0.760 -0.338 0.236
O 0.971 -1.154 -0.914
H -1.248 1.908 -1.195
H -0.568 0.857 -2.432
H 0.521 1.821 -1.395
H -1.292 -0.483 -0.397
H 1.561 0.383 0.383
H 0.931 -2.081 -0.504

15
product, -12.1 kcal/mol relative to the reactant
C -0.532 0.873 -1.893
C -0.269 -0.245 -0.938
N -0.398 2.172 2.718
C -0.227 1.026 2.621
N -0.057 -0.305 2.600
C 0.315 -0.844 1.491
S 0.487 -2.567 1.449
C 0.573 -0.056 0.253
O 1.073 -0.750 -0.884
H -1.473 1.359 -1.646
H -0.597 0.490 -2.910
H 0.269 1.607 -1.847
H -1.016 -1.031 -0.880
H 1.005 0.923 0.430
H 0.960 -2.575 0.194

Changing bonds at start, saddle and product (Å; atoms numbered as listed): C2–N3 1.57, 2.54, 4.38; O9–H15 0.97, 1.01, 2.12; C2–O9 2.38, 1.95, 1.43; S7–H15 2.32, 2.07, 1.34